[R]C=C=C with nitrone ([3+2] cycloaddition): computed barriers against R (gas phase, electronic energies; relative to separate molecules; lowest routes found)

R = methoxymethyl: C=C=CCOC.C=[N+](C)[O-] → COC/C=C1\CCN(C)O1

| R | barrier (eV) | reaction energy (eV) |
|---|---|---|
| fluoro | 0.43 ± 0.02 | -2.05 ± 0.03 |
| phenoxy | 0.45 ± 0.04 | -2.09 ± 0.04 |
| methoxycarbonyl | 0.53 ± 0.03 | -2.28 ± 0.03 |
| dimethylamino | 0.54 ± 0.03 | -1.81 ± 0.03 |
| dimethylphosphino | 0.59 ± 0.03 | -2.08 ± 0.03 |
| methoxymethyl | 0.60 ± 0.03 | -2.02 ± 0.03 |
| H | 0.60 ± 0.02 | -2.04 ± 0.02 |
| 2-hydroxyethyl | 0.63 ± 0.03 | -2.06 ± 0.03 |